Lowest calculated barriers found (electronic energies, gas phase; reactants and products apart; machine-learned potential, ±0.6 kcal/mol)

C=N.[N-]=[N+]=N

| product | barrier (kcal/mol) | reaction energy (kcal/mol) | kind |
|---|---|---|---|
| [N-]=[N+]=NCN | 11 | -20 | addition |
| C1NN=NN1 | 22 | -11 | [3+2] cycloaddition |
| [N-]=[N+]1NCN1 | 47 | 30 | [2+2] cycloaddition |
| C=[NH+]/N=N/[NH-] | 47 | 20 | addition |
| N=C/N=N\N | 50 | -17 | addition |


C=C(C=S)CN.COC12CC1=N2

| product | barrier (kcal/mol) | reaction energy (kcal/mol) | kind |
|---|---|---|---|
| COC12CC(=N1)CC(CN)=CS2 | 1 | -61 |  |
| C/C(=C\SCOC12CC1=N2)CN | 45 | -20 | addition |


C=CN(C)C.N=CC(=O)O

| product | barrier (kcal/mol) | reaction energy (kcal/mol) | kind |
|---|---|---|---|
| CC(OC(=O)C=N)N(C)C | 11 | -15 | addition |
| CN(C)CCOC(=O)C=N | 46 | -10 | addition |
| CC(OC(O)=C=N)N(C)C | 47 | 25 | addition |


CC(=O)OC=N.NO

| product | barrier (kcal/mol) | reaction energy (kcal/mol) | kind |
|---|---|---|---|
| CC(=O)O.N=CNO | 21 | -10 |  |